Calculated barriers for different R in [R]COP(OC)OC (loss of formaldehyde) (gas phase, electronic energies; products apart; closed-shell steps only; lowest routes found; machine-learned potential)

R = propynyl: CC#CCOP(OC)OC → C=O.CC#CCOPOC

| R | barrier (kcal/mol) | reaction energy (kcal/mol) |
|---|---|---|
| dihydroxyboryl | 68.6 ± 0.7 | 46.6 ± 0.7 |
| propynyl | 70.6 ± 0.7 | 42.5 ± 0.7 |
| H | 71.0 ± 0.5 | 42.5 ± 0.5 |
| isopropyl | 71.3 ± 0.7 | 42.9 ± 0.7 |
| 4-pyridyl | 71.4 ± 0.9 | 42.3 ± 0.9 |
| chloro | 72.0 ± 0.6 | 43.2 ± 0.6 |
| cyanomethyl | 72.2 ± 0.7 | 43.1 ± 0.7 |
| acetyl | 72.6 ± 0.7 | 42.5 ± 0.7 |
| 2-furyl | 74.8 ± 0.9 | 42.2 ± 0.8 |
| acetamido | 75.7 ± 0.8 | 42.5 ± 0.8 |
| phenoxy | 80.0 ± 1.0 | 43.1 ± 1.0 |